Computed barriers for different R in [R]CC(=O)NCC(F)(F)F (loss of bromomethane) (electronic energies, gas phase; products apart; closed-shell steps only; lowest routes found; ±0.8 kcal/mol)

R = bromo: O=C(CBr)NCC(F)(F)F → CBr.O=C=NCC(F)(F)F

| R | barrier (kcal/mol) | reaction energy (kcal/mol) |
|---|---|---|
| phosphono | 87.9 | +20.9 |
| isopropyl | 86.2 | +20.9 |
| bromo | 87.2 | +19.4 |
| methylsulfonyloxy | 92.5 | +21.4 |
| fluoromethyl | 87.2 | +19.4 |
| chloro | 89.5 | +19.9 |
| H | 86.4 | +18.0 |